Computed reactions and barriers (gas phase, electronic energies; products apart; closed-shell steps only; from a machine-learned potential)

reactant: COC(C)[C:1]#C[O:2][CH2:3][OH:4]
product: COC(C)[CH:1]=C=[O:2].[CH2:3]=[O:4]
bonds: broken O2–C3, O4–H5; formed C1–H5
barrier: 101 ± 2 kJ/mol
reaction energy: -63 ± 2 kJ/mol

reactant: C[O:1][CH:2](C)C#C[O:3][CH2:4][OH:5]
product: C[CH:2]=C=C=[O:3].C[OH:1].[CH2:4]=[O:5]
bonds: broken O1–C2, O3–C4, O5–H6; formed O1–H6
barrier: 126 ± 2 kJ/mol
reaction energy: 68 ± 2 kJ/mol

reactant: C[CH:3](C#[C:4]OCO)[O:2][CH3:1]
product: C[CH:3]=C=[CH:4]OCO.[CH2:1]=[O:2]
bonds: broken C1–H5, O2–C3; formed C4–H5
barrier: 193 ± 2 kJ/mol
reaction energy: 15 ± 2 kJ/mol

reactant: COC(C)C#C[O:1][CH2:2][OH:3]
product: COC(C)C#C[OH:1].[CH2:2]=[O:3]
bonds: broken O1–C2, O3–H4; formed O1–H4
barrier: 212 ± 2 kJ/mol
reaction energy: 71 ± 2 kJ/mol

reactant: COC(C)[C:1]#C[O:2][CH2:3]O
product: COC(C)[CH:1]=C=[O:2].O[CH:3]
bonds: broken O2–C3, C3–H4; formed C1–H4
barrier: 275 ± 2 kJ/mol
reaction energy: 175 ± 2 kJ/mol


reactant: C#C[C:1]1(C)[O:2]C=C[CH2:3][S:4]1
product: C#C[C:1](C)=[S:4].C(C=[CH2:3])=[O:2]
bonds: broken C1–O2, C3–S4
barrier: 133 ± 3 kJ/mol
reaction energy: 92 ± 3 kJ/mol

reactant: C[C:2]1(C#[CH:1])OC=C[CH2:3][S:4]1
product: C[C:2](=C=[CH2:1])O/C=C\[CH:3]=[S:4]
bonds: broken C2–S4, C3–H5; formed C1–H5
barrier: 176 ± 3 kJ/mol
reaction energy: 59 ± 3 kJ/mol

reactant: C#C[C:1]1([CH3:2])SCC=C[O:3]1
product: C#C[C:1](SC/C=C\[OH:3])=[CH2:2]
bonds: broken C1–O3, C2–H4; formed O3–H4
barrier: 267 ± 3 kJ/mol
reaction energy: 39 ± 3 kJ/mol


reactant: C[C@@H](S)[C@@](C)([NH2:1])[SH:2]
product: C[C@@H](S)[C@@](C)([NH3+:1])[S-:2]
bonds: broken S2–H3; formed N1–H3
barrier: 137 ± 2 kJ/mol
reaction energy: 85 ± 2 kJ/mol

reactant: C[C@@H:1](S)[C@@:2](C)([NH2:3])[SH:4]
product: C/[C:1](S)=[C:2](\C)[NH2:3].[SH2:4]
bonds: broken C1–H5, C2–S4, N3–H6; formed N3–H5, S4–H6
barrier: 290 ± 2 kJ/mol
reaction energy: 68 ± 2 kJ/mol

reactant: C[C@](N)(S)[C@@H:2]([CH3:1])[SH:3]
product: CC(N)(S)[CH:2]=[CH2:1].[SH2:3]
bonds: broken C1–H4, C2–S3; formed S3–H4
barrier: 313 ± 2 kJ/mol
reaction energy: 98 ± 2 kJ/mol

reactant: C[C@@H:1]([SH:2])[C@@:3](S)([CH3:4])[NH2:5]
product: C[CH:1]([C:3](S)=[NH:5])[CH3:4].[SH2:2]
bonds: broken C1–S2, C3–C4, N5–H6; formed C1–C4, S2–H6
barrier: 338 ± 2 kJ/mol
reaction energy: 58 ± 2 kJ/mol


reactant: CC[C@@H]1OCC[CH2:1][C@H:2]1[OH:3]
product: CCC1OCC[CH:1]=[CH:2]1.[OH2:3]
bonds: broken C1–H4, C2–O3; formed O3–H4
barrier: 318 ± 2 kJ/mol
reaction energy: 58 ± 2 kJ/mol

reactant: CC[C@@H:1]1OCCC[C@H:2]1[OH:3]
product: CC[C:1]1=[CH:2]CCCO1.[OH2:3]
bonds: broken C1–H4, C2–O3; formed O3–H4
barrier: 327 ± 2 kJ/mol
reaction energy: 36 ± 2 kJ/mol

reactant: CC[C@H]1[C@H](O)C[CH2:3][CH2:2][O:1]1
product: CC[C@@H]([C@H](O)C[CH:3]=[CH2:2])[OH:1]
bonds: broken O1–C2, C3–H4; formed O1–H4
barrier: 356 ± 2 kJ/mol
reaction energy: 44 ± 2 kJ/mol

reactant: CC[C@@H:1]1[O:2]CCC[C@H:3]1O
product: CC/[CH:1]=[C:3](\O)CCC[OH:2]
bonds: broken C1–O2, C3–H4; formed O2–H4
barrier: 362 ± 2 kJ/mol
reaction energy: 36 ± 2 kJ/mol

reactant: CC[C@@H]1OCC[CH2:1][C@H:2]1[OH:3]
product: CCC(OCC[CH3:1])[CH:2]=[O:3]
bonds: broken C1–C2, O3–H4; formed C1–H4
barrier: 384 ± 2 kJ/mol
reaction energy: 53 ± 2 kJ/mol


reactant: N[C:1](C(=O)C1[CH2:3][S:4]1)=[C:2]=O
product: N[C@:1]12C(=O)[C@H]([CH2:3]1)[S:4][C:2]2=O
bonds: broken C3–S4; formed C1–C3, C2–S4
barrier: 78 ± 9 kJ/mol
reaction energy: -64 ± 3 kJ/mol

reactant: O=[C:2]=C(C(C1CS1)=[O:3])[NH2:1]
product: O=[C:2]1/C(=C(\C2CS2)[OH:3])[NH:1]1
bonds: broken N1–H4; formed N1–C2, O3–H4
barrier: 189 ± 3 kJ/mol
reaction energy: 131 ± 3 kJ/mol

reactant: N[C:1](C(=O)C1S[CH2:3]1)=[C:2]=O
product: N[C@:1]1([CH:2]=O)C(=O)[C@H]2S[C@H:3]21
bonds: broken C3–H4; formed C1–C3, C2–H4
barrier: 203 ± 9 kJ/mol
reaction energy: 34 ± 3 kJ/mol

reactant: NC(=C=O)C(=O)[CH:1]1[CH2:2][S:3]1
product: NC(=C=O)C(=O)/[CH:1]=[CH:2]/[SH:3]
bonds: broken C1–S3, C2–H4; formed S3–H4
barrier: 215 ± 9 kJ/mol
reaction energy: -3 ± 3 kJ/mol

reactant: NC(=C=O)C(=O)[CH:1]1[CH2:2][S:3]1
product: NC(=C=O)C(=O)[C:1](=[CH2:2])[SH:3]
bonds: broken C1–H4, C2–S3; formed S3–H4
barrier: 252 ± 9 kJ/mol
reaction energy: 4 ± 3 kJ/mol


reactant: CC[C@:1](C)([OH:2])[C@H:3](C)C(P)=[NH:4]
product: C/[CH:3]=C(/P)[NH2:4].CC[C:1](C)=[O:2]
bonds: broken C1–C3, O2–H5; formed N4–H5
barrier: 141 ± 3 kJ/mol
reaction energy: 58 ± 3 kJ/mol

reactant: CC[C@](C)(O)[C@H](C)[C:1](=[NH:2])[PH2:3]
product: CC[C@](C)(O)[C@H](C)[C@@H:1]1[NH:2][PH:3]1
bonds: broken P3–H4; formed C1–H4, N2–P3
barrier: 263 ± 9 kJ/mol
reaction energy: 27 ± 3 kJ/mol

reactant: CC[C@:1](C)([OH:2])[C@H:3](C)C(=N)P
product: CC/[C:1](C)=[C:3](\C)C(=N)P.[OH2:2]
bonds: broken C1–O2, C3–H4; formed O2–H4
barrier: 315 ± 3 kJ/mol
reaction energy: 71 ± 3 kJ/mol

reactant: CC[C@:1](C)([OH:2])[C@H:3](C)C(=N)P
product: CC[C:1](C)=[O:2].C[CH2:3]C(=N)P
bonds: broken C1–C3, O2–H4; formed C3–H4
barrier: 369 ± 3 kJ/mol
reaction energy: 51 ± 3 kJ/mol


reactant: C=CO[C:1]1=C[CH:2]1C
product: C=CO[C:1]/C=[CH:2]\C
bonds: broken C1–C2
barrier: 121 ± 1 kJ/mol
reaction energy: 18 ± 1 kJ/mol

reactant: CC1C([O:3][CH:2]=[CH2:1])=[CH:4]1
product: CC1C(=[O:3])[CH2:4]1.[CH:1]#[CH:2]
bonds: broken C1–H5, C2–O3; formed C4–H5
barrier: 244 ± 1 kJ/mol
reaction energy: 36 ± 1 kJ/mol

reactant: C[CH:2]1C=C1OC=[CH2:1]
product: C[C:2]1=CC/1=[O+]/[CH-][CH3:1]
bonds: broken C2–H3; formed C1–H3
barrier: 278 ± 1 kJ/mol
reaction energy: 205 ± 8 kJ/mol

reactant: C=[CH:1][O:2]C1=C[CH:3]1C
product: C=[CH2:1].C[C:3]1=CC1=[O:2]
bonds: broken C1–O2, C3–H4; formed C1–H4
barrier: 331 ± 1 kJ/mol
reaction energy: -24 ± 1 kJ/mol


reactant: CC1=NC[C:1]1([OH:2])[Cl:3]
product: CC1=NC[C:1]1=[O:2].[ClH:3]
bonds: broken C1–Cl3, O2–H4; formed Cl3–H4
barrier: 139 ± 2 kJ/mol
reaction energy: 30 ± 2 kJ/mol

reactant: CC1=N[CH2:1][C:2]1(O)Cl
product: C/C(N=[CH2:1])=[C:2](\O)Cl
bonds: broken C1–C2
barrier: 165 ± 2 kJ/mol
reaction energy: 13 ± 2 kJ/mol

reactant: CC1=N[CH2:1][C:2]1(O)[Cl:3]
product: CC1=N[CH:1]=[C:2]1O.[ClH:3]
bonds: broken C1–H4, C2–Cl3; formed Cl3–H4
barrier: 253 ± 2 kJ/mol
reaction energy: 214 ± 2 kJ/mol

reactant: C[C:1]1=[N:2]CC1(Cl)[OH:3]
product: C[C@:1]12[C@](Cl)(C[NH:2]1)[O:3]2
bonds: broken O3–H4; formed C1–O3, N2–H4
barrier: 308 ± 2 kJ/mol
reaction energy: 83 ± 2 kJ/mol

reactant: CC1=N[CH2:1][C:2]1(Cl)[OH:3]
product: C/C(=N/[CH3:1])[C:2](Cl)=[O:3]
bonds: broken C1–C2, O3–H4; formed C1–H4
barrier: 313 ± 2 kJ/mol
reaction energy: -62 ± 2 kJ/mol